Calculated reaction energies (gas phase, electronic energies; products apart; from a machine-learned potential)

product, reaction energy (kcal/mol)

# CC/C(C)=C\C(=O)OC
C/C=C(C)\C=C(/O)OC	25.6 ± 0.4  ([1,5] hydrogen shift)
C/C=C(\C)C=C=O.CO	40.5 ± 0.4  (loss of methanol)
C=O.CCC(C)C=C=O	38.7 ± 0.4  (loss of formaldehyde)
C=C(/C=C(/O)OC)CC	29.1 ± 0.4  ([1,5] hydrogen shift)

# C=C(C)C(N)/C(CC)=N/CC
C=C(C)[C@@H]1N[C@]1(CC)NCC	13.6 ± 0.8
C=C(C)/C(N)=C(/CC)NCC	2.6 ± 0.8  ([1,3] hydrogen shift)
C=C.C=C(C)C(N)C(=N)CC	20.8 ± 0.8  (loss of ethylene)
CC/N=C1\CCC(C)(C)C1N	-19.1 ± 0.8

# CC[C@@H](S)[C@@H](O)[C@@H](C)Br
Br.C=C[C@H](O)[C@H](S)CC	24.8 ± 0.7  (loss of hydrogen bromide)
Br.C/C=C(/O)C(S)CC	20.6 ± 0.7  (loss of hydrogen bromide)
CC/C(S)=C/C(C)Br.O	11.3 ± 0.6  (loss of water)
CC.C[C@@H](Br)[C@H](O)C=S	24.4 ± 0.6  (loss of ethane)
CCC(S)/C=C(\C)Br.O	15.0 ± 0.6  (loss of water)
C/C=C\[C@@H](O)[C@@H](C)Br.S	22.6 ± 0.6  (loss of hydrogen sulfide)
CC(Br)CO.CCC=S	24.4 ± 0.6
CC(Br)C=O.CCCS	17.9 ± 0.6